Computed reactions and barriers (gas phase, electronic energies; products in contact; from a machine-learned potential)

reactant: CC(Br)C([N:3](N)[CH2:2]C=[CH2:1])=[CH2:4]
product: CC(Br)/C(=[N:3]/N)[CH2:4][CH2:1]C=[CH2:2]
bonds: broken C2–N3; formed C1–C4
barrier: 162 ± 3 kJ/mol
reaction energy: -67 ± 3 kJ/mol

reactant: C=C[CH2:1]N(N)C(C(C)Br)=[CH2:2]
product: C=C[CH-:1]/[N+](N)=C(/C(C)Br)[CH3:2]
bonds: broken C1–H3; formed C2–H3
barrier: 185 ± 3 kJ/mol
reaction energy: 72 ± 3 kJ/mol

reactant: C=CC[N:1](N)C(=C)[CH:2]([CH3:3])[Br:4]
product: C=CC[NH+:1](N)C(=C)[CH:2]=[CH2:3].[Br-:4]
bonds: broken C2–Br4, C3–H5; formed N1–H5
barrier: 207 ± 3 kJ/mol
reaction energy: 47 ± 3 kJ/mol

reactant: C=CC[N:1](N)C(=C)[CH:2](C)Br
product: C=CC[NH+:1](N)C(=C)[C-:2](C)Br
bonds: broken C2–H3; formed N1–H3
barrier: 295 ± 3 kJ/mol
reaction energy: 204 ± 3 kJ/mol

reactant: C=C(C(C)Br)N(C[CH:2]=[CH2:1])[NH2:3]
product: C=C([C@H](C)Br)N1C[C@H:2]([CH3:1])[NH:3]1
bonds: broken N3–H4; formed C1–H4, C2–N3
barrier: 379 ± 3 kJ/mol
reaction energy: 11 ± 3 kJ/mol

---

reactant: CC(C)(C)[CH:4]1[CH2:1]CC[CH+:2][CH2:3]1
product: CC(C)(C)[CH+:4][CH:3]1[CH2:1]CC[CH2:2]1
bonds: broken C1–C4, C3–H5; formed C1–C3, C2–H5
barrier: 186 ± 2 kJ/mol
reaction energy: -19 ± 2 kJ/mol

---

reactant: C1C[CH+:1]C[CH:2]([CH2:3][F:4])C1
product: C1C[CH:1]([F:4])C[C+:2]([CH3:3])C1
bonds: broken C2–H5, C3–F4; formed C1–F4, C3–H5
barrier: 63 ± 2 kJ/mol
reaction energy: -42 ± 2 kJ/mol

reactant: [CH+]1CCCC([CH2:2][F:3])[CH2:1]1
product: [CH+]1CCC[C@H]2[C@@H:1]1[CH2:2]2.[FH:3]
bonds: broken C1–H4, C2–F3; formed C1–C2, F3–H4
barrier: 115 ± 2 kJ/mol
reaction energy: -17 ± 2 kJ/mol

reactant: FC[CH:3]1C[CH+:2]CC[CH2:1]1
product: FC[C+:3]1C[CH2:2]CC[CH2:1]1
bonds: broken C1–H4, C3–H5; formed C1–H5, C2–H4
barrier: 138 ± 2 kJ/mol
reaction energy: 6 ± 2 kJ/mol

---

reactant: C=C(C)[CH:2]1CCC[CH+:1]C1
product: [CH2+]C(C)=[C:2]1CCC[CH2:1]C1
bonds: broken C2–H3; formed C1–H3
barrier: 6 ± 2 kJ/mol
reaction energy: -95 ± 2 kJ/mol

---

reactant: Br[CH:4]1CC[CH2:1][CH+:2][CH2:3]1
product: Br[CH:4]1CC[CH2:1][CH2:3][CH+:2]1
bonds: broken C1–C2, C3–C4; formed C1–C3, C2–C4
barrier: 99 ± 2 kJ/mol
reaction energy: 15 ± 2 kJ/mol

reactant: BrC1C[CH2:1][CH2:2][CH+:3]C1
product: BrC1C[CH2:1][C+:3]([CH3:2])C1
bonds: broken C1–C2, C3–H4; formed C1–C3, C2–H4
barrier: 108 ± 2 kJ/mol
reaction energy: -43 ± 2 kJ/mol

---

reactant: c1cc([CH:2]2CCC[CH+:1]C2)ccn1
product: c1cc([C+:2]2CCC[CH2:1]C2)ccn1
bonds: broken C2–H3; formed C1–H3
barrier: 14 ± 4 kJ/mol
reaction energy: -80 ± 4 kJ/mol

---

reactant: c1csc([CH:3]2C[CH+:2]CC[CH2:1]2)c1
product: C1=C/C(=[C:3]2/C[CH:2]2CC[CH3:1])[S+]=C1
bonds: broken C1–C3, C3–H4; formed C1–H4, C2–C3
barrier: 158 ± 3 kJ/mol
reaction energy: 26 ± 3 kJ/mol

---

reactant: C1C[CH2:1][CH2:2][CH+:3]C1
product: C1C[CH2:1][C+:3]([CH3:2])C1
bonds: broken C1–C2, C3–H4; formed C1–C3, C2–H4
barrier: 106 ± 1 kJ/mol
reaction energy: -38 ± 1 kJ/mol

---

reactant: CP(C)[CH:2]1CCC[CH+][CH2:1]1
product: CP(C)[CH+:2]CCCC=[CH2:1]
bonds: broken C1–C2
barrier: 26 ± 3 kJ/mol
reaction energy: -2 ± 3 kJ/mol

reactant: CP(C)[CH:2]1CCC[CH+:1]C1
product: CP(C)[C+:2]1CCC[CH2:1]C1
bonds: broken C2–H3; formed C1–H3
barrier: 47 ± 3 kJ/mol
reaction energy: -112 ± 3 kJ/mol

reactant: CP(C)C1C[CH2:1][CH2:2][CH+:3][CH2:4]1
product: CP(C)C1C[CH2:1][CH+:3][CH2:2][CH2:4]1
bonds: broken C1–C2, C3–C4; formed C1–C3, C2–C4
barrier: 119 ± 3 kJ/mol
reaction energy: 15 ± 3 kJ/mol

---

reactant: Fc1cc[c:3](C2C[CH+:2]CC[CH2:1]2)cc1
product: F[C+]1C=C[C:3]2(C=C1)[C@@H]1C[CH2:2]CC[C@@H:1]12
bonds: broken C1–H4; formed C1–C3, C2–H4
barrier: 119 ± 4 kJ/mol
reaction energy: -55 ± 4 kJ/mol

reactant: Fc1ccc([CH:3]2C[CH+:2]CC[CH2:1]2)cc1
product: Fc1ccc([C+:3]2C[CH:2]2CC[CH3:1])cc1
bonds: broken C1–C3, C3–H4; formed C1–H4, C2–C3
barrier: 154 ± 4 kJ/mol
reaction energy: 49 ± 4 kJ/mol

---

reactant: C=C[CH:2]1CCC[CH+:1]C1
product: [CH2+]C=[C:2]1CCC[CH2:1]C1
bonds: broken C2–H3; formed C1–H3
barrier: 24 ± 1 kJ/mol
reaction energy: -80 ± 1 kJ/mol

reactant: C=C[CH:4]1CC[CH2:1][CH+:2][CH2:3]1
product: C=C[CH:4]1CC[CH2:1][CH2:3][CH+:2]1
bonds: broken C1–C2, C3–C4; formed C1–C3, C2–C4
barrier: 98 ± 1 kJ/mol
reaction energy: 11 ± 1 kJ/mol

---

reactant: C=CCC1CCC[CH+:1][CH2:2]1
product: C=CCC1CCC[CH2:1][CH+:2]1
bonds: broken C2–H3; formed C1–H3
barrier: 15 ± 2 kJ/mol
reaction energy: 10 ± 2 kJ/mol

reactant: C=C[CH2:2]C1CCC[CH+:1]C1
product: [CH2+]/C=[CH:2]/C1CCC[CH2:1]C1
bonds: broken C2–H3; formed C1–H3
barrier: 38 ± 2 kJ/mol
reaction energy: -39 ± 2 kJ/mol

reactant: C=CCC1C[CH2:1][CH2:2][CH+:3][CH2:4]1
product: C=CCC1C[CH2:1][CH+:3][CH2:2][CH2:4]1
bonds: broken C1–C2, C3–C4; formed C1–C3, C2–C4
barrier: 93 ± 2 kJ/mol
reaction energy: 1 ± 2 kJ/mol